Isomers, calculated energies in kcal/mol (gas phase, no zero-point energy; best shapes found; ±0.6 kcal/mol)

C[C@H](N)[C@@H](C#N)/C(F)=C/O  0.0
C[C@@H]1NC(=N)[C@H]1/C(F)=C/O  9.9
C[C@H](N)[C@@H](C#[NH+])/C(F)=C/[O-]  56.5

C=C1CC(Cl)NC1=O  0.0
C=C(C=O)CC(=N)Cl  24.6
O=C=C1CNC(Cl)C1  25.8
ClC1CC#COCN1  82.3

C[C@H]1CN(N)[C][C@H](S)S1  0.0
NN1[C][C@H](S)C[C@@H](S)C1  0.9
CC(S)CN(N)C#CS  9.8
CC(S)C[N+](N)=C=C[S-]  10.7
C[C@H]1CN(N)[C@H]([C]S)S1  19.6

OCC1CSC1=S  0.0
S=C1OCC1CS  7.5
S[C@]12OC[C@H]1CS2  21.9
SCC1=C(S)OC1  29.6

CO/C(S)=N/C(C)F  0.0
COC(C)/N=C(/F)S  8.0
C/C=N/C(F)(S)OC  8.2
C/C=[NH+]/C(F)([S-])OC  24.3

CC1(C)CC(S)CCP1S  0.0
CC1CCP(C(C)(C)S)S1  0.3
CC(C)(S)P1CCC(S)C1  14.8
CP(CCC=S)C(C)(C)S  31.9